Calculated reactions (electronic energies, gas phase; relative to separate molecules; closed-shell steps only; from a machine-learned potential)

**C[C@]1(N)C[C@H](N)OCO1**
1. CC(=N)CC(N)OCO; barrier 54.9 ± 0.6 kcal/mol
2. CC(N)(CC=N)OCO; barrier 57.6 ± 0.6 kcal/mol
3. CC(=N)OCOC(C)N; barrier 102.6 ± 0.6 kcal/mol
**OC1C=CC=N1**
1. OC1=NC=CC1; barrier 24.2 ± 0.4 kcal/mol
2. Oc1ccc[nH]1; barrier 33.9 ± 0.4 kcal/mol
3. OC1C=CN=C1; barrier 45.9 ± 0.5 kcal/mol
4. N=C/C=C\C=O; barrier 49.3 ± 0.5 kcal/mol
5. On1cccc1; barrier 71.3 ± 0.5 kcal/mol
**C=C1C[C@](C)(O)[C@H](C)N1**
1. C=CC(C)(O)CC(C)=N; barrier 65.2 ± 0.6 kcal/mol
2. C=C1CC(=C)C(C)N1.O; barrier 72.3 ± 0.7 kcal/mol
3. C=C1C[C@](C)(O)[C@H]([CH2-])[NH2+]1; barrier 73.1 ± 0.6 kcal/mol
4. CC1=[NH+][C-](C)C(C)(O)C1; barrier 80.7 ± 0.6 kcal/mol
5. C=C(C)NC(C)C(C)=O; barrier 85.5 ± 0.7 kcal/mol
6. C=C(CC(C)=O)NCC; barrier 87.3 ± 0.6 kcal/mol
7. C.C=C1CC(=O)C(C)N1; barrier 88.7 ± 0.7 kcal/mol
8. C.C=C1CC(C)(O)C=N1; barrier 105.2 ± 0.6 kcal/mol
**C=C(C)[C@H](O)[C@H](C)/C=C/P**
1. C/C=C\CP.C=C(C)C=O; barrier 43.4 ± 0.7 kcal/mol
2. C=C1C[C@H](P)C[C@@H](C)[C@H]1O; barrier 53.3 ± 0.7 kcal/mol
3. C=C1C[C@H](CP)[C@@H](C)[C@H]1O; barrier 63.5 ± 2.1 kcal/mol
4. C=C(C)/C=C(C)/C=C/P.O; barrier 69.9 ± 0.7 kcal/mol
5. C=C(C)[C@@H]1O[C@H](P)C[C@H]1C; barrier 75.7 ± 0.7 kcal/mol
6. CC1(C)[C@H](O)[C@]1(C)/C=C/P; barrier 81.1 ± 2.1 kcal/mol
7. C.C#C[C@H](O)[C@H](C)/C=C/P; barrier 120.2 ± 0.7 kcal/mol
**CC1(N)C=C[SiH2]CC1**
1. CC1([NH3+])[C-]=C[SiH2]CC1; barrier 68.1 ± 0.6 kcal/mol
2. C[C@]12CC[SiH2]C[C@H]1N2; barrier 71.8 ± 0.6 kcal/mol
3. CC1=CC[SiH2]C=C1.N; barrier 74.6 ± 0.6 kcal/mol
4. C#CC(C)(N)CC[SiH3]; barrier 90.0 ± 0.6 kcal/mol
5. C#C[SiH2]CCC(C)N; barrier 99.2 ± 2.1 kcal/mol
6. CC[SiH2]/C=C\C(C)=N; barrier 102.7 ± 0.6 kcal/mol
**CCC#C/C(C)=C\F**
1. CC=C=C=C(C)CF; barrier 77.1 ± 0.6 kcal/mol
2. CC(=C=C1CC1)CF; barrier 83.8 ± 0.6 kcal/mol
**C[C@]12COC[C@H](CO1)C2**
1. C=C1COCC(CO)C1; barrier 69.7 ± 0.4 kcal/mol
2. CC1=CC(CO)COC1; barrier 84.2 ± 0.4 kcal/mol
3. C[C@H]1COC[C@H](C=O)C1; barrier 85.2 ± 2.0 kcal/mol
4. CC1(C)CC(C=O)CO1; barrier 88.7 ± 2.0 kcal/mol
5. CC[C@@]12C[C@@H](CO1)CO2; barrier 104.1 ± 0.4 kcal/mol
6. C=C1COCC(C)CO1; barrier 108.2 ± 0.4 kcal/mol
**C1=CCC=NN=1.CC1C=CN=N1**
1. C[C@H]1[N-]N=C[C@@H]1C1=CCC=[N+]=N1; barrier 5.3 ± 0.8 kcal/mol
2. Cc1ccn(C2C=NN=CC2)n1; barrier 11.0 ± 0.8 kcal/mol
3. Cc1cc[nH]n1.[c-]1cccn[nH+]1; barrier 13.1 ± 0.9 kcal/mol
4. C[C@H]1C=C[N-]N1[C@H]1CC=C=[N+]=N1; barrier 28.9 ± 2.2 kcal/mol